Lowest calculated barriers found (electronic energies, gas phase; reactants and products apart; from a machine-learned potential, ±0.7 kcal/mol)

reaction, barrier, reaction energy (kcal/mol)
CN(C)CC(=O)F.O=CO>>CN(C)CC(O)(F)OC=O  15.6  -3.4
CN(C)CC(=O)F.O=CO>>CN(C)CC(=O)OC=O.F  36.2  +6.8
CN(C)CC(=O)F.O=CO>>CN(C)/C=C(\F)OC(O)O  45.9  +24.9
CN(C)CC(=O)F.O=CO>>CN(CC(=O)F)CC(O)O  82.4  -5.0
CN(C)CC(=O)F.O=CO>>CN(C=O)CC(=O)F.CO  84.3  +1.9